Easiest calculated reactions found for O=S(=O)(Cl)CCl, by partner (gas phase, electronic energies; reactants and products apart; closed-shell steps only; from a machine-learned potential, ±0.6 kcal/mol)

| partner | products | barrier (kcal/mol) | reaction energy (kcal/mol) |
|---|---|---|---|
| phenol | Cl.O=S(=O)(CCl)Oc1ccccc1 | 37 | -4 |
| methyl vinyl ether | COC(C)OS(=O)(Cl)=CCl | 43 | 23 |
| hydrogen chloride | ClCCl.O=S(O)Cl | 60 | 1 |
| silane | O=[SH](Cl)(CCl)O[SiH3] | 47 | 3 |
| 1-methoxybutadiene | CO/C=C\[C@@H](C)[C@@H](Cl)S(=O)(=O)Cl | 42 | -25 |
| hydroxylamine | Cl.O=S(=O)(CCl)NO | 24 | -7 |